Loss of hydrogen fluoride, calculated (gas phase, no zero-point energy; products apart; closed-shell steps only; machine-learned potential, ±0.6 kcal/mol)

(barrier, reaction energy; kcal/mol)
C[C@@H](CF)[C@@H](Br)C1CC1>>C=C(C)C(Br)C1CC1.F  64.1  11.6
OCONC(F)=S>>F.OCON=C=S  48.7  12.7
CC1=NCCC(F)/C1=C\N>>CC1=NCCC=C1C=N.F  26.7  16.1
C=CC(NC)NCF>>C=CC1NCCN1.F  67.9  1.3
BC(=C)[C@@]1(C)CC[C@@H]1F>>BC(=C)C1(C)C=CC1.F  66.5  20.1
C=CCC/C=C/F>>C#CCCC=C.F  76.0  23.4